Calculated start, saddle point and product (gas phase, no zero-point energy; ±0.6 kcal/mol)

C=C[C@@](N)(S)[C@H](O)Cl → C=C[C@@]([NH3+])([S-])[C@H](O)Cl ([1,3] hydrogen shift)

Reactant (Å):
C 1.062 -1.952 -0.561
C 0.971 -1.008 0.375
C 0.148 0.244 0.318
N -0.529 0.434 1.584
S 1.349 1.653 0.096
C -0.803 0.348 -0.894
O -1.485 1.565 -0.909
Cl -2.060 -0.905 -0.808
H 1.716 -2.798 -0.411
H 0.497 -1.925 -1.480
H 1.555 -1.085 1.284
H -1.021 -0.421 1.816
H -1.233 1.158 1.476
H 1.083 2.201 1.286
H -0.262 0.178 -1.826
H -0.801 2.251 -0.910

Transition state (Å), 24.2 kcal/mol above it:
C 0.976 -1.995 -0.577
C 0.988 -0.992 0.298
C 0.236 0.294 0.187
N -0.433 0.631 1.497
S 1.390 1.734 0.167
C -0.776 0.400 -0.952
O -1.365 1.659 -0.982
Cl -2.113 -0.764 -0.717
H 1.610 -2.855 -0.421
H 0.355 -1.995 -1.459
H 1.643 -1.037 1.161
H -0.536 -0.165 2.119
H -1.347 1.045 1.319
H 0.493 1.559 1.535
H -0.305 0.138 -1.897
H -0.626 2.281 -0.840

Product (Å), at 9.2 kcal/mol:
C 1.021 -1.980 -0.437
C 1.098 -0.881 0.313
C 0.320 0.385 0.126
N -0.486 0.627 1.421
S 1.383 1.805 -0.060
C -0.742 0.386 -0.980
O -1.353 1.627 -1.062
Cl -2.067 -0.791 -0.637
H 1.694 -2.805 -0.258
H 0.315 -2.086 -1.246
H 1.845 -0.814 1.097
H -1.074 -0.166 1.680
H -1.066 1.449 1.236
H 0.188 0.868 2.143
H -0.290 0.067 -1.916
H -0.596 2.249 -0.983

Bond lengths, start to saddle to product (Å; atoms in order): S5–H14 1.34, 1.65, 2.68; N4–H14 2.41, 1.31, 1.02


CC#CP(S)CNN → C=NN.CC=C=PS

Reactant (Å):
C 0.009 0.939 3.205
C 0.457 0.460 1.904
C 0.858 0.058 0.831
P 1.381 -0.651 -0.693
S 2.895 0.671 -1.325
C -0.047 -0.015 -1.737
N -1.347 -0.490 -1.319
N -1.337 -1.949 -1.229
H -0.356 1.962 3.140
H -0.793 0.310 3.587
H 0.831 0.912 3.918
H 2.218 1.824 -1.203
H 0.146 -0.321 -2.768
H -0.053 1.074 -1.698
H -1.465 -0.185 -0.357
H -0.749 -2.277 -1.989
H -2.275 -2.235 -1.487

Transition state (Å), 36.9 kcal/mol above it:
C -0.373 0.406 2.626
C 0.263 0.286 1.293
C 1.366 0.056 0.704
P 2.070 -0.515 -0.716
S 3.089 1.169 -1.519
C -0.058 -0.056 -1.729
N -1.085 -0.117 -0.889
N -1.535 -1.433 -0.615
H -0.883 1.363 2.722
H -1.120 -0.378 2.742
H 0.361 0.314 3.423
H 2.245 2.116 -1.083
H 0.085 -0.860 -2.444
H 0.252 0.935 -2.031
H -0.567 0.298 0.273
H -1.192 -2.079 -1.319
H -2.544 -1.420 -0.657

Product (Å), at 8.6 kcal/mol:
C 0.213 0.092 2.807
C 0.169 -0.380 1.385
C 1.232 -0.667 0.666
P 2.543 -1.145 -0.175
S 3.174 0.634 -1.181
C -0.539 0.691 -2.138
N -1.719 0.584 -1.666
N -2.067 -0.654 -1.156
H -0.266 1.069 2.890
H -0.340 -0.595 3.448
H 1.234 0.166 3.169
H 2.246 1.448 -0.661
H 0.161 -0.144 -2.187
H -0.228 1.661 -2.494
H -0.807 -0.476 0.911
H -1.571 -1.424 -1.595
H -3.063 -0.775 -1.242

Bond lengths, start to saddle to product (Å; atoms in order): P4–C6 1.88, 2.40, 4.09; N7–H15 1.02, 1.34, 2.93; C2–H15 3.04, 1.32, 1.09


CC(=O)OOCC1CO1 → CC(=O)O.O=CC1CO1 (loss of acetic acid)

Reactant (Å):
C -0.948 3.281 0.014
C -0.254 1.968 0.226
O 0.923 1.770 0.256
O -1.209 0.998 0.389
O -0.599 -0.249 0.762
C -0.354 -0.966 -0.444
C 0.203 -2.288 -0.007
C 1.640 -2.427 0.199
O 1.012 -2.935 -0.984
H -0.228 3.997 -0.364
H -1.780 3.174 -0.675
H -1.342 3.628 0.968
H -1.288 -1.086 -0.994
H 0.382 -0.444 -1.056
H -0.472 -2.943 0.531
H 2.271 -1.561 0.048
H 2.009 -3.186 0.877

Transition state (Å), 35.6 kcal/mol above it:
C -0.558 3.137 -0.083
C -0.179 1.721 0.223
O 0.712 1.132 -0.431
O -0.821 1.121 1.166
O -1.513 -0.457 0.472
C -0.712 -1.041 -0.407
C 0.083 -2.211 0.102
C 1.527 -2.099 0.314
O 0.998 -2.750 -0.848
H 0.326 3.696 -0.378
H -1.263 3.134 -0.914
H -1.036 3.595 0.778
H -1.210 -1.191 -1.375
H 0.066 -0.204 -0.695
H -0.472 -2.947 0.673
H 2.009 -1.149 0.126
H 2.007 -2.759 1.023

Product (Å), at -59.4 kcal/mol:
C 0.462 2.769 -1.512
C 1.032 1.420 -1.210
O 1.632 0.871 -2.283
O 0.976 0.856 -0.146
O -2.925 -0.515 1.235
C -1.835 -0.868 0.861
C -1.112 -2.031 1.439
C 0.336 -1.903 1.654
O -0.172 -2.642 0.550
H 1.257 3.438 -1.833
H -0.254 2.689 -2.327
H -0.020 3.159 -0.624
H -1.284 -0.342 0.066
H 1.950 0.005 -2.003
H -1.693 -2.705 2.054
H 0.827 -0.975 1.394
H 0.785 -2.501 2.437

Bond lengths, start to saddle to product (Å; atoms in order): O4–O5 1.44, 1.86, 4.36; C6–H14 1.09, 1.18, 4.83; O3–H14 2.63, 1.51, 0.97